Loss of ammonia: 10 computed examples (gas phase, no zero-point energy; products apart; closed-shell steps only; ±2 kJ/mol)

reaction energy, barrier in kJ/mol
C/C=C(/O)C(N)C#CN | C/C=C(/O)C=C=C=N.N | +43 | 227
CN[C@H](C)O[C@H](N)CN | CNC(C)O/C=C/N.N | +85 | 332
C=C(Cl)C(N)(O)CC | C=C(Cl)C(=O)CC.N | +33 | 173
C[C@H]1OC[C@@]1(C)N | C=C1COC1C.N | +86 | 316
CO/C=C(/C)NCN | C=N/C(C)=C\OC.N | +58 | 236
CCC(OC)C(=N)N(C)N | C=NC(=N)C(CC)OC.N | -16 | 313
C=CC[C@H](N)[C@@H]([SiH3])Cl | C=CC/C=C(/[SiH3])Cl.N | +56 | 251
NC1CN=C(Cl)C1 | ClC1=NCC=C1.N | +47 | 241
CC1CCOP1N | CC1=POCC1.N | +127 | 272
BCC(CC)C(C)(C)N | BCC(CC)=C(C)C.N | +53 | 318